Calculated reaction energies (gas phase, electronic energies; products apart; closed-shell steps only; from a machine-learned potential)

Start: C#CC[C@H](O)[C@@H](O)C#C
1. C#CCC=O.C=C=CO; ΔE = 17.8 ± 0.4 kcal/mol
2. C#C[C@@H]1OC(=C)C[C@@H]1O; ΔE = -23.1 ± 0.4 kcal/mol
3. C#C/C=C/C(O)C#C.O; ΔE = 15.1 ± 0.4 kcal/mol
4. C#C[C@H](O)[C@@H]1CC(=C)O1; ΔE = -7.0 ± 0.4 kcal/mol
5. C#CC[C@H](O)[C@H]1OC1=C; ΔE = 4.9 ± 0.4 kcal/mol

Start: CC#C[C@H](O)[C@H](O)CC(=O)OC
1. CC#C[C@@H]1O[C@@](O)(OC)C[C@H]1O; ΔE = 11.5 ± 0.5 kcal/mol
2. C/C=C1/O[C@@H]1[C@H](O)CC(=O)OC; ΔE = 6.5 ± 0.5 kcal/mol
3. C/C=C1/O[C@H](CC(=O)OC)[C@H]1O; ΔE = -5.7 ± 0.5 kcal/mol
4. CO[C@@]1(O)C[C@@H](O)C(O)=C=C1C; ΔE = 26.2 ± 0.5 kcal/mol
5. CC#C[C@H](O)[C@H](O)C=C=O.CO; ΔE = 43.2 ± 0.5 kcal/mol
6. C#CC.COC(=O)CC(O)C=O; ΔE = 16.4 ± 0.5 kcal/mol

Start: N#CC[C@H](O)[C@H](O)CF
1. C=C=N.O=CC(O)CF; ΔE = 41.9 ± 0.6 kcal/mol
2. N#C/C=C/C(O)CF.O; ΔE = 13.8 ± 0.6 kcal/mol
3. N=C1C[C@H](O)[C@@H](CF)O1; ΔE = -1.8 ± 0.6 kcal/mol
4. N#CCC(O)/C=C/F.O; ΔE = 15.4 ± 0.6 kcal/mol

Start: O[C@H](CCl)[C@H](O)Cc1ccc(Cl)cc1
1. C=C1C=CC(Cl)=CC1.O=CC(O)CCl; ΔE = 49.3 ± 1.0 kcal/mol
2. O.O/C(=C/CCl)Cc1ccc(Cl)cc1; ΔE = 12.9 ± 1.0 kcal/mol
3. O[C@H](CCl)[C@H]1CC2=CC=C(Cl)C[C@@H]2O1; ΔE = 26.0 ± 1.0 kcal/mol

Start: COCC[C@H](O)[C@H](O)c1cccs1
1. COCC[C@H](O)[C@@H]1O[C@]12CC=CS2; ΔE = 31.9 ± 0.9 kcal/mol
2. CCOC.O=CC(O)c1cccs1; ΔE = 17.9 ± 0.9 kcal/mol

Start: Cc1ccc([C@H](O)[C@H](C)O)cc1
1. C=CC(O)c1ccc(C)cc1.O; ΔE = 18.9 ± 0.5 kcal/mol
2. C/C=C(/O)c1ccc(C)cc1.O; ΔE = 12.2 ± 0.5 kcal/mol

Start: CC[C@H](O)[C@@H](O)C(F)(F)F
1. C/C=C/C(O)C(F)(F)F.O; ΔE = 14.9 ± 0.7 kcal/mol
2. CC/C=C(/O)C(F)(F)F.O; ΔE = 17.2 ± 0.7 kcal/mol
3. C/C=C\C(O)C(F)(F)F.O; ΔE = 16.1 ± 0.7 kcal/mol
4. CCC(O)C(O)=C(F)F.F; ΔE = 35.6 ± 0.7 kcal/mol
5. CCC=O.OCC(F)(F)F; ΔE = 17.1 ± 0.7 kcal/mol
6. CC.O=CC(O)C(F)(F)F; ΔE = 17.9 ± 0.7 kcal/mol
7. CCC(O)C=O.FC(F)F; ΔE = 17.0 ± 0.7 kcal/mol

Start: OCC(O)CS
1. O.OC/C=C/S; ΔE = 15.3 ± 0.4 kcal/mol
2. OCC(S)CO; ΔE = 0.5 ± 0.4 kcal/mol
3. O.O/C=C\CS; ΔE = 10.6 ± 0.4 kcal/mol
4. O.O/C=C/CS; ΔE = 12.0 ± 0.4 kcal/mol
5. C=C(O)CS.O; ΔE = 8.3 ± 0.4 kcal/mol
6. C=C(O)CO.S; ΔE = 17.7 ± 0.4 kcal/mol
7. O=CCCO.S; ΔE = 11.1 ± 0.4 kcal/mol
8. OCC(O)C=S.[H][H]; ΔE = 33.9 ± 0.4 kcal/mol
9. C=S.OCCO; ΔE = 30.5 ± 0.4 kcal/mol
10. CS.O=CCO; ΔE = 15.8 ± 0.4 kcal/mol
11. O=CC(O)CS.[H][H]; ΔE = 25.2 ± 0.4 kcal/mol
12. C=O.OCCS; ΔE = 22.2 ± 0.4 kcal/mol